Calculated relative energies of isomers, kJ/mol (gas phase, electronic energies; best shapes found; ±3 kJ/mol)

isomer,energy
CC(C)=C1NCSC1C,0
C[C@H]1SCN2[C@H]1C2(C)C,52
C=NC(=C(C)C)C(C)S,68
C=C(C)/C(=C/C)NCS,74

isomer,energy
COC1(C)OCP(C)CO1,0
COC(C)OCP(C)C=O,41
C=C(OC)OCP(C)CO,83